Calculated reactions, lowest barriers found (gas phase, electronic energies; reactants and products apart; closed-shell steps only; machine-learned potential)

{"reactant": "CC[SiH2]C#N.ClCOC1CN1", "reactions_kcal_mol": [{"product": "CC[Si@@H](C#N)N[C@H](C)OCCl", "barrier": 58.6, "reaction_energy": -62.1, "error": 0.8}, {"product": "CCC(CN[SiH2]C#N)OCCl", "barrier": 67.5, "reaction_energy": -47.1, "error": 0.8}]}

{"reactant": "CNC1(C)C/C1=C(/N)Br", "reactions_kcal_mol": [{"product": "CN[C@@]1(C)C[C@@H]1C(=N)Br", "barrier": 55.6, "reaction_energy": -19.6, "error": 0.6, "type": "[1,3] hydrogen shift"}, {"product": "CNC(C)CC(Br)=C=N", "barrier": 68.8, "reaction_energy": -8.5, "error": 0.7}]}

{"reactant": "C=C(C)[C@@]1(Cl)CCC[C@H]1F", "reactions_kcal_mol": [{"product": "C=C(C)C1=CCCC1F.Cl", "barrier": 47.6, "reaction_energy": 13.4, "error": 0.7, "type": "loss of hydrogen chloride"}, {"product": "C=C(C)C1(Cl)C=CCC1.F", "barrier": 58.7, "reaction_energy": 13.8, "error": 0.7, "type": "loss of hydrogen fluoride"}]}

{"reactant": "C=C1CNC(C)N1C", "reactions_kcal_mol": [{"product": "C=CNC/C(C)=N/C", "barrier": 62.0, "reaction_energy": 9.2, "error": 0.7}, {"product": "C/C=N\\C/C(C)=N/C", "barrier": 63.6, "reaction_energy": 9.9, "error": 0.6}, {"product": "C=C(C/N=C/C)NC", "barrier": 66.1, "reaction_energy": 8.0, "error": 0.6}, {"product": "C/C=N/C/C(C)=N\\C", "barrier": 70.2, "reaction_energy": 8.8, "error": 0.6}, {"product": "C=CN(C)C(=C)CN", "barrier": 72.0, "reaction_energy": 16.8, "error": 0.6}]}

{"reactant": "C#CC(=C)[C@@H]1O[C@H]1N", "reactions_kcal_mol": [{"product": "C#CC(=C)C(O)C=N", "barrier": 31.3, "reaction_energy": -12.4, "error": 0.6}, {"product": "C#C/C(C)=C/C(N)=O", "barrier": 57.7, "reaction_energy": -39.7, "error": 0.6}]}

{"reactant": "C=CC=C=C(O)/C=C\\C", "reactions_kcal_mol": [{"product": "C=C/C=C1\\C(O)=CC1C", "barrier": 36.3, "reaction_energy": -10.0, "error": 0.4, "type": "ring closure (ring of 4)"}, {"product": "C/C=C\\C(O)=C1/C=CC1", "barrier": 37.4, "reaction_energy": -4.8, "error": 0.4, "type": "ring closure (ring of 4)"}, {"product": "C[C@@H]1C=C(O)C2=C[C@H]2C1", "barrier": 48.9, "reaction_energy": 9.4, "error": 2.0}, {"product": "C/C=C\\C#C/C=C\\CO", "barrier": 68.6, "reaction_energy": -0.6, "error": 0.4, "type": "[1,5] shift of a group"}, {"product": "C=C/C=C1/CCC=C1O", "barrier": 70.5, "reaction_energy": -33.3, "error": 0.4}]}

{"reactant": "N#CC1(O)OCOC12CC2", "reactions_kcal_mol": [{"product": "N#CC(=O)C1(OCO)CC1", "barrier": 44.5, "reaction_energy": 0.4, "error": 0.7}, {"product": "N=C=C(O)C1(OC=O)CC1", "barrier": 68.6, "reaction_energy": 13.1, "error": 0.7}]}

{"reactant": "CC1=C(O)CP(O)N=C1S", "reactions_kcal_mol": [{"product": "C=C(O)/C(C)=C(S)\\N=P\\O", "barrier": 26.4, "reaction_energy": 16.9, "error": 0.7, "type": "ring opening"}, {"product": "CC1=C(S)NP(O)C=C1O", "barrier": 44.6, "reaction_energy": -5.4, "error": 0.7, "type": "[1,5] hydrogen shift"}, {"product": "C=C(O)C(C)C(=S)/N=P\\O", "barrier": 50.2, "reaction_energy": 11.8, "error": 0.7}, {"product": "CC(=O)/C(C)=C(S)\\N=P\\O", "barrier": 70.3, "reaction_energy": 9.9, "error": 0.7}, {"product": "CC(=O)/C(C)=C(S)\\N=P/O", "barrier": 72.8, "reaction_energy": 7.5, "error": 0.7}]}